Isomers by computed energy, kJ/mol (electronic energies, gas phase; best shapes found; machine-learned potential, ±2 kJ/mol)

CO/C=C\[N+](=O)[O-] < CO/C=C\ON=O < CO[N+](=O)/C=C\[O-] < COC1C=[N+]([O-])O1 < COC=C=[N+]([O-])O
0, 5, 10, 62, 152

O=C(CS)C(S)CO < OCC(S)/C(O)=C/S < OC[C@@H]1S[C@@]1(O)CS < OC/C(S)=C(\O)CS < OC[C@@H](S)[C@@]1(O)CS1
0, 26, 29, 33, 45

CCC/N=C/C(=O)CO < CC/C=N/C=C(/O)CO < CC/C=N\C=C(\O)CO < CCCNC1OCC1=O < CCCN=C=C(O)CO
0, 27, 39, 59, 110

C/C(C(=O)Cl)=C(\N)NC(C)C < CC(C)/N=C(\N)C(C)C(=O)Cl < CC(C)N1C(=N)[C@@H](C)[C@]1(O)Cl
0, 22, 89